Lowest calculated barriers found (electronic energies, gas phase; reactants and products apart; closed-shell steps only)

**CC(CC[SiH2]SN)C(=O)CBr**

| product | barrier (kcal/mol) | reaction energy (kcal/mol) |
|---|---|---|
| C[C@H]1CC[Si@@H](SN)O[C@H]1CBr | 31.4 ± 0.8 | -36.7 ± 0.8 |
| CC(CC[SiH2]SN)/C(O)=C\Br | 68.4 ± 0.8 | 13.0 ± 0.8 |
| C/C(CC[SiH2]SN)=C(\O)CBr | 76.1 ± 0.8 | 8.8 ± 0.8 |
| C=CC(=O)CBr.CC[SiH2]SN | 86.2 ± 2.1 | 25.3 ± 0.8 |
| CCCC[SiH2]SNC(=O)CBr | 91.0 ± 0.8 | -8.6 ± 0.8 |

**CNOC1CCO1**

| product | barrier (kcal/mol) | reaction energy (kcal/mol) |
|---|---|---|
| C=C.CNOC=O | 57.1 ± 0.5 | -3.9 ± 0.5 |
| C=N.OC1CCO1 | 58.5 ± 0.5 | -16.7 ± 0.5 |
| CN.O=C1CCO1 | 75.0 ± 0.6 | -42.9 ± 0.5 |

**C1[C@H]2NN[C@@H]1O2**

| product | barrier (kcal/mol) | reaction energy (kcal/mol) |
|---|---|---|
| [NH-]/[NH+]=C\CC=O | 22.4 ± 0.5 | -3.5 ± 0.4 |
| N=[NH+][CH-]CC=O | 22.4 ± 0.5 | -2.5 ± 0.4 |
| OC1CC=NN1 | 57.0 ± 0.4 | -33.8 ± 0.4 |

**C=NOC(=C)C(C)(C)N**

| product | barrier (kcal/mol) | reaction energy (kcal/mol) |
|---|---|---|
| C#N.CC(=O)C(C)(C)N | 24.5 ± 0.7 | -39.6 ± 0.6 |
| C=NOC1(C)NC1(C)C | 73.4 ± 0.7 | 6.9 ± 0.6 |
| C=NOC(=C)C(=C)C.N | 74.8 ± 0.6 | 14.3 ± 0.6 |
| C=C(CN=O)C(C)(C)N | 81.3 ± 2.1 | 8.7 ± 0.6 |

**C[C@H](N)OC[C@@](C)(N)C[SiH2]O**

| product | barrier (kcal/mol) | reaction energy (kcal/mol) |
|---|---|---|
| CC(N)(CO)C[SiH2]O.CC=N | 63.6 ± 0.8 | 16.0 ± 0.8 |

**C=C1CC1(C)Br.N#COCN1NO1**

| product | barrier (kcal/mol) | reaction energy (kcal/mol) |
|---|---|---|
| CC1(Br)C=C1CC(=N)OCN1NO1 | 31.6 ± 0.9 | -23.7 ± 0.9 |
| C[C@]1(Br)C[C@@]1(C)N1ON1COC#N | 68.1 ± 0.9 | -34.0 ± 0.9 |
| C[C@]1(Br)C[C@@H]1CN1ON1COC#N | 69.6 ± 1.0 | -35.1 ± 0.9 |

**BCC1(O)CSCO1**

| product | barrier (kcal/mol) | reaction energy (kcal/mol) |
|---|---|---|
| O=C1C[BH2-][OH+]CSC1 | 43.4 ± 0.6 | -5.6 ± 0.6 |
| BCC(=O)CSCO | 43.5 ± 0.6 | 4.0 ± 0.6 |

**C=N/C(Cl)=C/F.CPC(C)CF**

| product | barrier (kcal/mol) | reaction energy (kcal/mol) |
|---|---|---|
| C=N[C@](Cl)(C[C@H](C)PC)C(F)F | 67.9 ± 0.8 | -29.5 ± 0.8 |
| C=N[C@](Cl)(CF)P(C)[C@H](C)CF | 82.8 ± 0.9 | -27.0 ± 0.8 |

**C=C(OCC(N)(O)Cl)PCCl**

| product | barrier (kcal/mol) | reaction energy (kcal/mol) |
|---|---|---|
| C=C(OCC(N)=O)PCCl.Cl | 14.4 ± 0.8 | -5.2 ± 0.8 |
| C=C(OCC(=O)Cl)PCCl.N | 43.2 ± 0.8 | 8.8 ± 0.8 |
| NC(O)(Cl)COC1=[PH](Cl)CC1 | 55.5 ± 0.8 | 12.6 ± 0.8 |
| C=PC(=C)OCC(N)(O)Cl.Cl | 58.3 ± 0.8 | 16.7 ± 0.8 |
| C=C(OCC(=N)Cl)PCCl.O | 64.2 ± 0.8 | 14.7 ± 0.8 |

**CC[SiH](F)CC**

| product | barrier (kcal/mol) | reaction energy (kcal/mol) |
|---|---|---|
| C=C.CC[SiH2]F | 77.7 ± 0.4 | 34.9 ± 0.4 |
| CC[SiH]1CC1.F | 86.9 ± 0.4 | 75.2 ± 0.4 |
| C/C=[SiH]/CC.F | 87.6 ± 0.4 | 86.1 ± 0.4 |
| C/C=[SiH]/F.CC | 91.5 ± 0.4 | 56.8 ± 0.4 |
| CC[Si]1(F)CC1.[H][H] | 95.0 ± 0.4 | 48.0 ± 0.4 |
| CCC[SiH](C)F | 106.8 ± 0.4 | -3.1 ± 0.4 |

**CC(C)(C#CO)CN**

| product | barrier (kcal/mol) | reaction energy (kcal/mol) |
|---|---|---|
| C=N.CC(C)=C=CO | 48.4 ± 0.6 | 14.2 ± 0.6 |
| CC(C)(C=C=O)CN | 60.9 ± 0.6 | -29.9 ± 0.6 |

**CCC(C)C/C(N=O)=N/N**

| product | barrier (kcal/mol) | reaction energy (kcal/mol) |
|---|---|---|
| CCC(C)C/C(N=N)=N/O | 4.8 ± 2.1 | -4.2 ± 2.1 |